Loss of hydrogen cyanide, calculated (gas phase, electronic energies; products apart; closed-shell steps only; ±0.6 kcal/mol)

reaction energy, barrier in kcal/mol
- C=COC(=C)SC=N → C#N.C=COC(C)=S: -6.3, 28.8
- C=NC1(C#CO)CCC1 → C#N.OC=C=C1CCC1: -3.7, 38.9
- C=N[C@@H](/C=C\C)[C@H](C)NC → C#N.CC/C=C/C(C)NC: +0.9, 45.1
- C/C(C(=O)C#N)=C(/N)Br → C#N.CC(=C=O)C(=N)Br: +26.2, 50.0
- CC(=C=O)C(N)(F)C=N → C#N.C/C(C=O)=C(\N)F: +4.5, 57.9
- N#CC(=O)NCP → C#N.O=C=NCP: +15.2, 64.3
- CC(=S)N(C)CC=N → C#N.CC(=S)N(C)C: +9.4, 96.0